Easiest reactions found, calculated (gas phase, no zero-point energy; relative to the pair in contact; products in contact; ±3 kJ/mol)

CC(Br)CC#N.C[S-]

| product | barrier (kJ/mol) | reaction energy (kJ/mol) | kind |
|---|---|---|---|
| CSC(C)CC#N.[Br-] | 50 | -140 | substitution at carbon |
| C/C=C\C#N.CS.[Br-] | 80 | -79 | loss of bromide |
| CSCC(C)Br.[C-]#N | 191 | +26 | substitution at carbon |

CC(Br)[N+](=O)[O-].C[S-]

| product | barrier (kJ/mol) | reaction energy (kJ/mol) | kind |
|---|---|---|---|
| CSC(C)[N+](=O)[O-].[Br-] | 13 | -178 | substitution at carbon |
| CC(Br)N=O.CS[O-] | 94 | +13 | substitution at oxygen |
| CSC(C)Br.O=N[O-] | 96 | -91 | substitution at carbon |
| C/C=N/OS(C)=O.[Br-] | 101 | -186 |  |

CC(Br)C(N)=O.C[S-]

| product | barrier (kJ/mol) | reaction energy (kJ/mol) | kind |
|---|---|---|---|
| CSC(C)C(N)=O.[Br-] | 56 | -143 | substitution at carbon |
| CC(Br)C(=N)[O-].CS | 71 | +70 | hydrogen transfer between molecules |
| C=CC(N)=O.CS.[Br-] | 122 | -79 | loss of bromide |

BrCCc1cccs1.C[S-]

| product | barrier (kJ/mol) | reaction energy (kJ/mol) | kind |
|---|---|---|---|
| CSCCc1cccs1.[Br-] | 30 | -143 | substitution at carbon |
| C=Cc1cccs1.CS.[Br-] | 68 | -67 | loss of bromide |
| CS/C=C\C=C(/[S-])CCBr | 166 | +1 |  |
| CS/C(=C/C=C\[S-])CCBr | 180 | +7 |  |

C[S-].N#CCCCBr

| product | barrier (kJ/mol) | reaction energy (kJ/mol) | kind |
|---|---|---|---|
| CSCCCC#N.[Br-] | 24 | -150 | substitution at carbon |
| C=CCC#N.CS.[Br-] | 77 | -50 | loss of bromide |
| CSCCBr.[CH2-]C#N | 218 | +101 | substitution at carbon |

BrCCC1CO1.C=[NH2+]

| product | barrier (kJ/mol) | reaction energy (kJ/mol) | kind |
|---|---|---|---|
| BrCCC1COC[NH2+]1 | 100 | -118 |  |

C=[NH2+].CC(=O)NCCBr

| product | barrier (kJ/mol) | reaction energy (kJ/mol) | kind |
|---|---|---|---|
| C=N.CC(=O)[NH2+]CCBr | 77 | +69 | hydrogen transfer between molecules |

CC(Br)c1ccncc1.C[O-]

| product | barrier (kJ/mol) | reaction energy (kJ/mol) | kind |
|---|---|---|---|
| CC(Br)=C1C=C[N-]C=C1.CO | 20 | -21 | hydrogen transfer between molecules |
| C=Cc1ccncc1.CO.[Br-] | 31 | -147 | loss of bromide |
| COC(C)c1ccncc1.[Br-] | 33 | -207 | substitution at carbon |
| CC(Br)C1=C=C[N-]C=C1.CO | 41 | +35 | hydrogen transfer between molecules |

CS(=O)CCBr.C[O-]

| product | barrier (kJ/mol) | reaction energy (kJ/mol) | kind |
|---|---|---|---|
| C=S([O-])CCBr.CO | 13 | -3 | hydrogen transfer between molecules |
| COCCS(C)=O.[Br-] | 39 | -176 | substitution at carbon |
| CO.CS(=O)C[CH-]Br | 40 | +37 | hydrogen transfer between molecules |
| C=CS(C)=O.CO.[Br-] | 40 | -176 | loss of bromide |
| COCCBr.CS[O-] | 127 | -23 | substitution at carbon |

CN(C)CCBr.C[O-]

| product | barrier (kJ/mol) | reaction energy (kJ/mol) | kind |
|---|---|---|---|
| COCCN(C)C.[Br-] | 12 | -206 | substitution at carbon |
| C=CN(C)C.CO.[Br-] | 12 | -191 | loss of bromide |
| CN(C)C[CH-]Br.CO | 27 | +21 | hydrogen transfer between molecules |

COCCBr.C[O-]

| product | barrier (kJ/mol) | reaction energy (kJ/mol) | kind |
|---|---|---|---|
| COCCOC.[Br-] | 16 | -195 | substitution at carbon |
| CO.COC[CH-]Br | 27 | +22 | hydrogen transfer between molecules |
| C=COC.CO.[Br-] | 29 | -196 | loss of bromide |

C[O-].Cc1ccc(CCBr)cc1

| product | barrier (kJ/mol) | reaction energy (kJ/mol) | kind |
|---|---|---|---|
| COCCc1ccc(C)cc1.[Br-] | 14 | -198 | substitution at carbon |
| C=Cc1ccc(C)cc1.CO.[Br-] | 20 | -164 | loss of bromide |